Calculated barriers for different R in [R]C=CC(=O)OC with hydrogen cyanide (addition) (gas phase, electronic energies; relative to separate molecules; lowest routes found; ±0.8 kcal/mol)

R = propynyl: C#N.CC#C/C=C/C(=O)OC → CC#CC(C#N)/C=C(\O)OC

R,barrier relative to R = H / kcal/mol,reaction energy / kcal/mol
H,0.0,-5.2
ethyl,0.0,-1.3
4-fluorophenyl,1.6,0.5
trifluoromethyl,4.9,-4.0
propynyl,3.1,5.7
(R = H: 40.0 kcal/mol)